Isomers by computed energy, eV (gas phase, no zero-point energy; best shapes found; from a machine-learned potential, ±0.03 eV)

isomer,energy
C/C=C(\N)C1(C)CCCO1,0.00
C/C=C1\NCCOC1(C)C,0.23
CCC(NCC=O)=C(C)C,0.43
C=COC(C)(C)/C(N)=C/C,0.67
C=C(C)/C(=C/C)NCCO,0.75
C/C=C1\NC[CH-][OH+]C1(C)C,3.76